Computed reactions and their energies (gas phase, electronic energies; relative to separate molecules; products apart, ions in contact; closed-shell steps only; from a machine-learned potential)

CS/C(N)=C/C(F)SN

| product | reaction energy (kJ/mol) | kind |
|---|---|---|
| CSC(=N)/C=C/F.NS | 90 ± 3 |  |
| CSC(=N)/C=C\F.NS | 92 ± 3 |  |
| CSC(N)/C=C/F.N=S | 205 ± 9 |  |
| C[SH+]/C([NH-])=C/C(F)SN | 223 ± 3 | [1,3] hydrogen shift |
| C[C@@H](C(N)=S)[C@H](F)SN | -68 ± 3 | [1,3] shift of a group |


C#CC(/C=C\N=C)NC

| product | reaction energy (kJ/mol) | kind |
|---|---|---|
| C#C/C=C/CN=C.C=N | 68 ± 3 |  |


BCN(C)NC(F)F

| product | reaction energy (kJ/mol) | kind |
|---|---|---|
| CN(CBF)NCF | -182 ± 2 |  |
| [BH2-]=CN(C)[NH2+]C(F)F | 180 ± 2 | [1,3] hydrogen shift |
| BCN(C)/N=C/F.F | 72 ± 2 | loss of hydrogen fluoride |
| B/C=N/C.NC(F)F | -18 ± 2 |  |


C=NN(C)C1=CNS1

| product | reaction energy (kJ/mol) | kind |
|---|---|---|
| C=NN(C)C(=S)C=N | -136 ± 2 | ring opening |
| C#N.C/N=C1\CNS1 | -81 ± 2 | loss of hydrogen cyanide |


CC(=S)C(C)=S.F[C@@H]1O[C@@H]1Cl

| product | reaction energy (kJ/mol) | kind |
|---|---|---|
| C/C([S-])=C(\C)[S+](Cl)C(F)C=O | -24 ± 3 |  |
| CC(=S)C(C)(S)O/C(Cl)=C/F | -63 ± 3 |  |
| C/C(S)=C(/C)S[C@]1(Cl)O[C@H]1F | -75 ± 3 | addition |


SCOC1=C(S)CC1

| product | reaction energy (kJ/mol) | kind |
|---|---|---|
| C=C(S)C(=C)OCS | -22 ± 2 | ring opening |
| C=S.OC1=C(S)CC1 | 65 ± 2 |  |
| C=[SH+].[O-]C1=C(S)CC1 | 190 ± 9 | dissociation |
| S=C1CCC1OCS | -5 ± 2 |  |


C=CNC(N)(O)N=O

| product | reaction energy (kJ/mol) | kind |
|---|---|---|
| C=CNC(=O)N=O.N | 9 ± 9 | loss of ammonia |
| C=C[N-]C(N)(O)[NH+]=O | 87 ± 9 | [1,3] hydrogen shift |
| CC=N.NC(=O)N=O | 9 ± 9 |  |
| CC=N.N=C(O)N=O | 64 ± 3 |  |
| C=CNC(=N)O.N=O | 55 ± 2 |  |
| C=C/N=C(\N)N=O.O | 44 ± 3 | loss of water |
| C=C/N=C(/N)N=O.O | 45 ± 9 | loss of water |


[BH2-]1[C@@H]2C=CC3=[S+]C[C@]132

| product | reaction energy (kJ/mol) | kind |
|---|---|---|
| BC1C=C2CSC2=C1 | 4 ± 2 |  |
| BC1C=CC(=S)C1=C | -63 ± 2 |  |
| B1[C@@H]2C=C[C@H]3SC[C@@]123 | 39 ± 2 | hydrogen shift |


CC(O)=C=C1CO1

| product | reaction energy (kJ/mol) | kind |
|---|---|---|
| CC(=O)C#CCO | -116 ± 1 |  |
| C/C(O)=C1/CC1=O | -94 ± 1 | [1,3] shift of a group |
| CC(=O)/C=C1\CO1 | -118 ± 1 | [1,3] hydrogen shift |
| C=C(O)C#CCO | -75 ± 1 |  |
| COC#CC(C)=O | -61 ± 1 |  |


C=NC(O)=C=C(C)S

| product | reaction energy (kJ/mol) | kind |
|---|---|---|
| C/N=C(/O)C1=C(C)S1 | 7 ± 2 |  |
| C=N/C(O)=C\C(C)=S | -93 ± 2 | [1,3] hydrogen shift |
| C=NC(=O)C#CC.S | 31 ± 2 | loss of hydrogen sulfide |
| C#N.CC(S)C#CO | 75 ± 2 | loss of hydrogen cyanide |
| C/N=C(/O)C1=C(S)C1 | 22 ± 2 |  |
| C=N/C(O)=C\C(=C)S | -65 ± 3 | [1,3] hydrogen shift |
| OC1=NCCC(S)=C1 | -202 ± 2 |  |


CNCCN=N

| product | reaction energy (kJ/mol) | kind |
|---|---|---|
| C=NC.C=NN | 69 ± 2 |  |
| CCNC.N#N | -229 ± 2 | loss of nitrogen |


C/N=C1\CC(=S)O/C(=N/Br)C1

| product | reaction energy (kJ/mol) | kind |
|---|---|---|
| C=N[C@@]12C/C(=N\Br)O[C@]1(S)C2 | 70 ± 3 |  |
| C/N=C1\C=C(S)O/C(=N/Br)C1 | 9 ± 3 | [1,3] hydrogen shift |
| CNC1=C/C(=N\Br)OC(=S)C1 | -38 ± 3 | [1,3] hydrogen shift |
| C/N=C(\C=C=S)CC(=O)NBr | 4 ± 3 |  |
| C=N[C@@]12CC(=S)O[C@]1(NBr)C2 | 72 ± 3 |  |
| C/N=C(\C=C=S)C/C(O)=N\Br | 35 ± 3 |  |